Calculated start, saddle point and product (electronic energies, gas phase; ±0.7 kcal/mol)

CC(=C=NC(C)C)C(=O)S → CC(=C=NC(C)C)C(O)=S ([1,3] hydrogen shift)

21
reactant, positions in Å
C -0.560 -0.681 2.935
C -0.543 -1.059 1.480
C -0.494 -0.160 0.505
N -0.546 0.648 -0.393
C 0.620 1.214 -1.095
C 0.606 0.683 -2.517
C 0.512 2.725 -1.045
C -0.589 -2.482 1.138
O -0.644 -3.352 1.975
S -0.556 -2.861 -0.622
H -1.466 -1.054 3.409
H -0.519 0.400 3.051
H 0.288 -1.126 3.452
H 1.531 0.886 -0.588
H -0.318 0.975 -3.015
H 0.677 -0.403 -2.527
H 1.448 1.095 -3.070
H 0.513 3.084 -0.017
H 1.355 3.173 -1.568
H -0.411 3.049 -1.524
H -0.613 -4.177 -0.392

21
transition state, 29 kcal/mol above the reactant
C -0.963 2.918 -0.279
C -0.605 1.583 -0.876
C -0.506 0.467 -0.153
N -0.509 -0.560 0.470
C 0.641 -1.228 1.103
C 0.941 -2.479 0.297
C 0.281 -1.540 2.542
C -0.339 1.471 -2.282
O -0.404 2.481 -3.057
S 0.099 0.081 -3.187
H -1.135 2.826 0.790
H -0.164 3.638 -0.447
H -1.864 3.309 -0.748
H 1.498 -0.553 1.069
H 1.794 -2.998 0.733
H 1.172 -2.230 -0.736
H 0.081 -3.148 0.310
H 0.054 -0.630 3.096
H 1.116 -2.041 3.029
H -0.588 -2.193 2.578
H -0.059 1.522 -3.936

21
product, 2 kcal/mol relative to the reactant
C -0.878 2.861 -0.399
C -0.548 1.504 -0.963
C -0.475 0.419 -0.188
N -0.514 -0.564 0.502
C 0.621 -1.234 1.160
C 0.923 -2.493 0.368
C 0.241 -1.529 2.598
C -0.292 1.312 -2.370
O -0.450 2.456 -3.057
S 0.145 -0.089 -3.115
H -1.044 2.795 0.675
H -0.070 3.566 -0.583
H -1.778 3.259 -0.863
H 1.483 -0.565 1.130
H 1.776 -3.007 0.812
H 1.152 -2.252 -0.667
H 0.064 -3.162 0.387
H 0.018 -0.613 3.141
H 1.065 -2.036 3.098
H -0.637 -2.173 2.628
H -0.257 2.239 -3.980

Changing bonds at start, saddle and product (Å; atoms numbered as listed): S10–H21 1.34, 1.63, 2.52; O9–H21 2.51, 1.35, 0.97


C#CCc1cccc(C=[N+]=[N-])c1 → C#CCC1=CC=CC2=CN=NC21 (ring closure (ring of 5))

20
reactant, positions in Å
C -1.180 -0.793 -1.159
C -1.972 0.350 -1.145
C -1.507 1.521 -0.566
C -0.232 1.565 0.009
C 0.556 0.409 -0.007
C 0.089 -0.764 -0.587
C 0.946 -2.010 -0.562
C 0.231 2.809 0.600
N 1.416 2.876 1.133
N 2.460 2.886 1.588
C 0.784 -2.762 0.683
C 0.637 -3.361 1.719
H -1.546 -1.705 -1.610
H -2.957 0.328 -1.588
H -2.127 2.408 -0.561
H 1.543 0.420 0.439
H 0.688 -2.651 -1.405
H 1.997 -1.739 -0.678
H -0.350 3.714 0.632
H 0.509 -3.886 2.631

20
transition state, 35 kcal/mol above the reactant
C -0.949 -0.716 -1.269
C -1.954 0.292 -1.176
C -1.767 1.420 -0.429
C -0.499 1.616 0.196
C 0.417 0.514 0.290
C 0.197 -0.637 -0.529
C 1.189 -1.773 -0.471
C 0.059 2.848 0.487
N 1.394 2.728 0.775
N 2.008 1.710 0.603
C 1.044 -2.553 0.759
C 0.898 -3.185 1.774
H -1.132 -1.588 -1.883
H -2.873 0.167 -1.730
H -2.509 2.204 -0.404
H 0.846 0.305 1.274
H 1.044 -2.426 -1.332
H 2.204 -1.377 -0.528
H -0.403 3.818 0.495
H 0.770 -3.748 2.665

20
product, 18 kcal/mol relative to the reactant
C -0.965 -0.718 -1.225
C -2.059 0.237 -1.108
C -1.932 1.394 -0.415
C -0.658 1.650 0.200
C 0.273 0.525 0.452
C 0.186 -0.589 -0.538
C 1.311 -1.583 -0.592
C 0.052 2.762 0.483
N 1.384 2.414 0.832
N 1.563 1.163 0.763
C 1.413 -2.344 0.655
C 1.466 -2.953 1.692
H -1.094 -1.564 -1.886
H -2.975 0.027 -1.641
H -2.714 2.139 -0.411
H 0.033 0.073 1.433
H 1.154 -2.266 -1.427
H 2.253 -1.056 -0.759
H -0.229 3.800 0.457
H 1.529 -3.496 2.603

Changing bonds at start, saddle and product (Å; atoms numbered as listed): C5–N10 3.51, 2.01, 1.47


OCc1cccc(F)c1 → C=O.Fc1ccccc1 (loss of formaldehyde)

16
reactant, positions in Å
C 0.795 -0.807 -0.140
C -0.087 -1.877 -0.190
C -1.462 -1.663 -0.228
C -1.916 -0.359 -0.209
C -1.061 0.727 -0.156
C 0.312 0.502 -0.127
C 1.270 1.666 -0.115
F -3.240 -0.133 -0.238
O 2.362 1.481 0.768
H 1.862 -0.975 -0.108
H 0.292 -2.889 -0.202
H -2.169 -2.479 -0.270
H -1.470 1.728 -0.137
H 0.726 2.586 0.116
H 1.717 1.787 -1.100
H 2.010 1.354 1.652

16
transition state, 92 kcal/mol above the reactant
C 0.835 -0.856 -0.170
C -0.076 -1.901 -0.260
C -1.435 -1.653 -0.089
C -1.860 -0.360 0.178
C -0.979 0.698 0.276
C 0.380 0.434 0.095
C 1.494 1.865 -0.338
F -3.171 -0.140 0.344
O 2.151 2.193 0.761
H 1.895 -1.034 -0.295
H 0.261 -2.908 -0.463
H -2.167 -2.445 -0.156
H -1.340 1.694 0.491
H 0.705 2.535 -0.707
H 2.034 1.367 -1.154
H 1.213 1.163 0.801

16
product, 18 kcal/mol relative to the reactant
C 0.709 -1.133 0.316
C -0.209 -2.096 -0.092
C -1.573 -1.822 -0.072
C -1.984 -0.575 0.360
C -1.096 0.401 0.773
C 0.264 0.111 0.749
C 2.006 2.706 -1.205
F -3.301 -0.302 0.381
O 2.375 2.658 -0.058
H 1.766 -1.353 0.302
H 0.134 -3.066 -0.424
H -2.307 -2.551 -0.382
H -1.470 1.358 1.108
H 1.149 3.325 -1.510
H 2.506 2.129 -1.996
H 0.974 0.861 1.065

Changing bonds at start, saddle and product (Å; atoms numbered as listed): C6–C7 1.51, 1.86, 3.69; O9–H16 0.96, 1.39, 2.54; C6–H16 2.60, 1.31, 1.08